Calculated start, saddle point and product (gas phase, no zero-point energy; from a machine-learned potential, ±0.4 kcal/mol)

BC[C@H]1C[C@@H]1N → BC/C=C/CN

Reactant (Å):
B -2.55 0.15 0.61
C -1.12 0.71 0.39
C -0.00 -0.28 0.22
C 0.41 -0.70 -1.16
C 1.33 0.14 -0.32
N 2.49 -0.53 0.20
H -3.50 0.85 0.47
H -2.72 -0.97 0.99
H -1.10 1.47 -0.39
H -0.97 1.29 1.32
H 0.05 -1.07 0.97
H 0.70 -1.72 -1.32
H -0.09 -0.22 -1.99
H 1.41 1.19 -0.60
H 3.24 -0.52 -0.48
H 2.83 -0.06 1.03

Transition state (Å), 68.9 kcal/mol above it:
B -2.93 -0.44 0.23
C -1.78 0.56 -0.12
C -0.44 0.34 0.50
C 0.70 0.01 -0.27
C 2.08 0.16 0.18
N 2.99 -0.88 0.08
H -4.03 -0.23 -0.19
H -2.73 -1.43 0.87
H -1.72 0.50 -1.22
H -2.16 1.58 0.03
H -0.29 0.66 1.52
H 0.57 -0.70 -1.09
H 1.16 0.93 -0.87
H 2.29 0.95 0.89
H 2.69 -1.65 -0.48
H 3.95 -0.62 -0.10

Product (Å), at -4.5 kcal/mol:
B -2.75 -0.55 0.80
C -1.89 0.40 -0.08
C -0.44 0.51 0.29
C 0.57 0.24 -0.54
C 2.01 0.30 -0.16
N 2.62 -1.03 -0.23
H -3.77 -0.99 0.38
H -2.44 -0.77 1.93
H -2.02 0.23 -1.15
H -2.39 1.37 0.12
H -0.21 0.78 1.31
H 0.35 -0.06 -1.57
H 2.52 1.03 -0.81
H 2.10 0.66 0.86
H 2.52 -1.41 -1.16
H 3.62 -0.97 -0.05

Bond lengths, start to saddle to product (Å; atoms in order): C3-C5 1.50, 2.55, 2.50; C4-H13 1.08, 1.19, 2.12; C5-H13 2.22, 1.60, 1.10